Isomers by computed energy, kcal/mol (gas phase, electronic energies; best shapes found; ±0.6 kcal/mol)

| isomer | energy |
|---|---|
| CC(C)(N/N=C(\S)Br)C(O)Cl | 0.0 |
| CC(C)(/N=N/[C@H](S)Br)[C@@H](O)Cl | 4.9 |
| CC(C)(/N=[NH+]/[C@H]([S-])Br)[C@@H](O)Cl | 25.8 |
| CC(C)(/N=N/[CH-][SH+]Br)C(O)Cl | 30.9 |

---

| isomer | energy |
|---|---|
| O=C=C[SiH]1CCN=NC1 | 0.0 |
| O=C1C[Si@H]2CN=NC[C@@H]12 | 8.9 |
| C=[SiH]C/N=N\CC=C=O | 59.0 |

---

| isomer | energy |
|---|---|
| CC(=O)C(F)F | 0.0 |
| C=C(O)C(F)F | 9.4 |
| O/C(=C\F)CF | 18.3 |
| O[C@]1(F)C[C@H]1F | 27.1 |

---

| isomer | energy |
|---|---|
| CC1C=CC(=S)SC1 | 0.0 |
| CC1CC#CSSC1 | 39.9 |
| CC(C=C=C=S)CS | 40.6 |

---

| isomer | energy |
|---|---|
| O=C1C(=S)CCC=C1O | 0.0 |
| O=C1CCCC(=S)C1=O | 5.7 |
| C=CC(=O)C(=O)C(=C)S | 18.8 |
| C=CCC(=S)C(=O)C=O | 28.0 |
| C=CCC(=S)C(O)=C=O | 28.2 |
| O=C1CCC=C2SC12O | 28.9 |
| O=C=C(O)CCC=C=S | 44.6 |

---

| isomer | energy |
|---|---|
| FC1=C(Cl)C=C1Cl | 0.0 |
| F[C@]1(Cl)C2=C[C@@]21Cl | 8.9 |
| FC1=C2[C@@H](Cl)[C@]12Cl | 11.9 |